Easiest reactions found, calculated (electronic energies, gas phase; products apart; closed-shell steps only; ±0.8 kcal/mol)

product, barrier, reaction energy (kcal/mol)

Start: CNC(CF)N/C(O)=C(\N)[SiH3]
CNC(CF)NC#CN.O[SiH3]	45.9	21.4
CNC(CF)[NH2+]/C([O-])=C(\N)[SiH3]	46.1	12.4
C/N=C/CF.N/C(O)=C(\N)[SiH3]	56.0	18.1
C=C(NC)N/C(O)=C(\N)[SiH3].F	70.0	4.9
N[C@@H]([SiH3])[C@]1(O)CN[C@@H](CF)N1	85.6	-7.9

---

Start: C=CC(C)C(=O)/C(C)=C/N
C=C1C(=O)[C@@H](C)CC[C@@H]1N	60.3	-11.5